Calculated reactions (electronic energies, gas phase; relative to separate molecules; closed-shell steps only; from a machine-learned potential, ±2 kJ/mol)

CCC(F)OC(C)=O
  C/C=C\F.CC(=O)O   activation energy 235 kJ/mol  (loss of acetic acid)
  C/C=C/F.CC(=O)O   activation energy 236 kJ/mol  (loss of acetic acid)
  C=C=O.CCC(O)F   activation energy 307 kJ/mol  (loss of ketene)
  C=C(O)OC(F)CC   activation energy 313 kJ/mol  ([1,3] hydrogen shift)
  C[C@]1(O)CC[C@H](F)O1   activation energy 371 kJ/mol


CC(=O)P1NO1.FC/C=N\C=S
  C[C@H](O[C@H](CF)N=C=S)P1NO1   activation energy 106 kJ/mol  (addition)
  C=C(OC(CF)NC=S)P1NO1   activation energy 123 kJ/mol  (addition)
  C=C(OSC/N=C\CF)P1NO1   activation energy 193 kJ/mol  (addition)